Lowest calculated barriers found (gas phase, no zero-point energy; relative to separate molecules; products apart, ions in contact)

Start: CC[C@@H](N)[C@H](C)[C@H](S)Cl
→ CC[C@@H](N)[C@H](C)C=S.Cl: reaction energy 14.7 ± 0.6 kcal/mol; activation energy 38.4 ± 0.7 kcal/mol
→ CCC(N)/C(C)=C\S.Cl: reaction energy 14.7 ± 0.6 kcal/mol; activation energy 48.8 ± 0.6 kcal/mol
→ CCC(N)/C(C)=C/Cl.S: reaction energy 16.0 ± 0.6 kcal/mol; activation energy 72.1 ± 2.1 kcal/mol
→ C/C=C/[C@H](C)[C@H](S)Cl.N: reaction energy 13.4 ± 0.6 kcal/mol; activation energy 75.6 ± 0.6 kcal/mol

Start: C/C(=N\C(C)(C)N)NN
→ C/C(NC(C)(C)N)=[NH+]/[NH-]: reaction energy 21.9 ± 0.6 kcal/mol; activation energy 30.1 ± 0.6 kcal/mol
→ C=C(N=C(C)C)NN.N: reaction energy 19.3 ± 0.6 kcal/mol; activation energy 56.7 ± 0.7 kcal/mol

Start: CO[SiH3].ClC1ONS1
→ C[O+]=[SiH2].NOC([S-])Cl: reaction energy 29.4 ± 2.1 kcal/mol; activation energy 35.9 ± 0.7 kcal/mol
→ CO[SiH2]N1OC(Cl)S1.[H][H]: reaction energy -7.6 ± 0.6 kcal/mol; activation energy 41.3 ± 0.6 kcal/mol